Addition, calculated reaction energy and barrier (gas phase, electronic energies; relative to separate molecules; closed-shell steps only; machine-learned potential)

reaction energy, barrier in eV
COCOCBr.O=CO → OC(O)COCOCBr: -0.18 ± 0.03, 3.68 ± 0.03
C=CC(=C)C.COCOCC(F)F → COCOCC(F)(F)CC=C(C)C: -1.11 ± 0.04, 2.69 ± 0.10
C=CC=C.COCOCC#N → C=CCCN=C=COCOC: +0.59 ± 0.03, 2.16 ± 0.03
C=C1CN(O)C1.C=C1CN(O)N1 → CC1(CC2=CN(O)C2)CN(O)N1: -1.09 ± 0.04, 1.87 ± 0.04
C=CC(=C)C.COCOCCl → C=C(C)[C@H](C)[C@@H](Cl)OCOC: -0.95 ± 0.03, 2.72 ± 0.09
C=COC.COCOCS(C)=O → [CH2-][S+](COCOC)OC(C)OC: +0.41 ± 0.04, 2.61 ± 0.04
C=NC(=S)OC.ClC1[BH2-][S+]1N=C1OOO1 → CO/C(S)=N/C[BH-]1C(Cl)[S+]1N=C1OOO1: -1.21 ± 0.05, 0.90 ± 0.05
C#CCOCOC.c1c[nH]cn1 → C=C(COCOC)n1ccnc1: -1.55 ± 0.04, 2.62 ± 0.04
CNC.COCOCCC(C)=O → COCOCCC(C)(O)N(C)C: -0.28 ± 0.04, 1.48 ± 0.04
C#[N+][O-].COCOC[SiH3] → [CH]N(O)C(OC)OC[SiH3]: +0.29 ± 0.03, 3.71 ± 0.03